Calculated start, saddle point and product (gas phase, no zero-point energy; ±1.4 kJ/mol)

C=CCC[CH+]CCO → [CH2+]/C=C/CCCCO ([1,3] hydrogen shift)

Start (Å)
C -0.639 -0.753 0.172
C 0.619 -1.360 0.196
C -0.880 0.652 0.545
C -1.448 0.610 1.976
O -0.511 -0.112 2.745
C 0.614 -0.887 -1.422
C 1.618 0.188 -1.625
C 1.312 1.366 -2.168
H -1.495 -1.363 -0.102
H 1.417 -0.827 0.693
H 0.667 -2.437 0.248
H 0.050 1.216 0.546
H -1.613 1.122 -0.109
H -2.429 0.130 1.979
H -1.562 1.639 2.316
H -0.749 -0.061 3.674
H 0.831 -1.843 -1.890
H -0.358 -0.581 -1.831
H 2.634 -0.035 -1.327
H 2.071 2.115 -2.331
H 0.303 1.606 -2.479

Saddle point (Å), 24 kJ/mol above the start
C -0.592 -0.609 -0.161
C 0.711 -1.303 0.268
C -0.890 0.750 0.452
C -1.454 0.566 1.850
O -0.487 -0.140 2.602
C 0.860 -1.010 -1.151
C 1.722 0.091 -1.635
C 1.308 1.237 -2.165
H -1.407 -1.320 -0.247
H 1.298 -0.703 0.947
H 0.590 -2.335 0.557
H 0.024 1.340 0.497
H -1.617 1.285 -0.158
H -2.398 0.015 1.807
H -1.654 1.552 2.270
H -0.766 -0.179 3.519
H 0.601 -1.807 -1.842
H -0.453 -0.376 -1.318
H 2.777 -0.130 -1.517
H 2.021 1.978 -2.492
H 0.259 1.480 -2.277

Product (Å), -48 kJ/mol from the start
C -1.537 -0.486 -0.095
C -0.285 -1.452 -0.166
C -1.269 0.916 0.436
C -0.732 0.983 1.851
O 0.633 0.556 1.844
C 0.577 -0.927 -1.200
C 1.694 -0.112 -0.985
C 2.391 0.312 -2.077
H -2.237 -1.008 0.557
H 0.201 -1.473 0.803
H -0.670 -2.428 -0.458
H -0.597 1.471 -0.222
H -2.221 1.448 0.417
H -1.323 0.345 2.513
H -0.801 2.009 2.213
H 0.994 0.684 2.725
H 0.308 -1.132 -2.235
H -1.999 -0.435 -1.082
H 1.971 0.151 0.026
H 3.278 0.922 -1.981
H 2.076 0.038 -3.076

Bond lengths, start to saddle to product (Å; atoms in order): C6–H18 1.10, 1.47, 2.63; C1–H18 2.03, 1.19, 1.09